Dissociation, calculated (gas phase, electronic energies; products in contact; closed-shell steps only)

(barrier, reaction energy; eV)
- CC(=S)C=C=NC(N)O → C/C([S-])=C/C#N.[NH2+]=CO: 0.27 ± 0.03, -0.46 ± 0.03
- CC(N)(N)NC(N)Cl → CC(N)(N)NC=[NH2+].[Cl-]: 0.28 ± 0.02, -0.59 ± 0.02
- NN1CCCC1(Cl)NCl → NN1CCC/C1=[NH+]/Cl.[Cl-]: 0.39 ± 0.03, 0.35 ± 0.03
- COC1=C(N)C1Cl → COC1=CC1=[NH2+].[Cl-]: 0.44 ± 0.02, 0.14 ± 0.02
- CNOCN → C=[NH2+].CN[O-]: 2.50 ± 0.09, 2.45 ± 0.09